Loss of water, calculated (electronic energies, gas phase; products apart, ions in contact; closed-shell steps only)

(barrier, reaction energy; kJ/mol)
CC[C@@]1(F)CN[C@@H](O)C1>>CCC1(F)C=CNC1.O  226 ± 3  +65 ± 3
COC(C)(CCO)OC>>C=CC(C)(OC)OC.O  302 ± 2  +49 ± 2
CC/C(=C/C(O)O)CF>>CC/C(=C/C=O)CF.O  188 ± 3  +27 ± 3
CC(O)OC1(C)CC1>>C=COC1(C)CC1.O  281 ± 1  +84 ± 1
CC(=O)OCC(=[OH+])OC(C)(C)C>>Cc1occ(OC(C)(C)C)[o+]1.O  366 ± 2  +104 ± 2
C[Si](S)(CCCO)NO>>C=CC[Si](C)(S)NO.O  302 ± 3  +45 ± 3
NCCOC(O)C(=O)O>>NCCOC(O)=C=O.O  380 ± 3  +227 ± 3
NC#CC(O)(CN)C(=O)F>>N=C=C=C(CN)C(=O)F.O  233 ± 3  +55 ± 3
C#CC1=C[C@@H](O)[C@H](O)C1>>C#CC1=CC(O)C=C1.O  279 ± 2  +56 ± 2
CCSP(N)O>>CCSP=N.O  228 ± 2  +138 ± 2
C[C@@H](O)[C@@H]1CCSC[C@@H]1C>>C=C[C@@H]1CCSC[C@@H]1C.O  288 ± 3  +60 ± 3
CC(=C=O)[C@@H](F)[C@H](C)O>>C=CC(F)C(C)=C=O.O  310 ± 3  +73 ± 3
BC/C(Cl)=C(/N)O>>BCC(Cl)=C=N.O  281 ± 2  +119 ± 2
CC1CN(C(C)(O)O)CN1>>CC(=O)N1CNC(C)C1.O  129 ± 3  -30 ± 3
C[C@@H](O)[C@@H]1CCSC[C@@H]1C>>C/C=C1/CCSCC1C.O  294 ± 3  +47 ± 3